Calculated reactions (electronic energies, gas phase; relative to separate molecules; closed-shell steps only; from a machine-learned potential)

reaction, barrier (kcal/mol)
CC(CCO)C/C(C=O)=C\F >> C[C@@H](/C=C1/[C@@H](F)[C@H]1O)CCO  76.4 ± 2.1
CC(CCO)C/C(C=O)=C\F >> C[C@@H]1C[C@@H](O)[C@H](F)[C@H](C=O)C1  83.7 ± 0.8
CC(CCO)C/C(C=O)=C\F >> C=O.CC(C)C/C(C=O)=C\F  93.8 ± 0.8
C=C1COOC1.O=CC1OC1=O >> O=C1O[C@@H]1[C@H](O)CC1=COOC1  25.4 ± 0.5
C=C1COOC1.O=CC1OC1=O >> CC1(C(=O)C2OC2=O)COOC1  51.9 ± 0.5
C=C(N)C(=C=C=C=O)CCCl >> NC1=C(CCCl)C#CC(=O)C1  35.9 ± 0.8
C=C(N)C(=C=C=C=O)CCCl >> C=C(N)/C(C#CC=O)=C\CCl  60.0 ± 0.8
C=C(N)C(=C=C=C=O)CCCl >> [NH2+]=C1CC(CCCl)=C1C#C[O-]  60.6 ± 0.8
C=C(N)C(=C=C=C=O)CCCl >> C=C1NC(=O)C=C=C1CCCl  68.6 ± 0.8
C=C(N)C(=C=C=C=O)CCCl >> C=C1NC(=O)C#CC1CCCl  74.9 ± 0.8
CCC(=O)C(=O)[C@@H](C)[C@H](N)F >> CCC(=O)C(=O)C(C)C=N.F  37.3 ± 0.8
CCC(=O)C(=O)[C@@H](C)[C@H](N)F >> CC[C@]1(O)N[C@H](F)[C@H](C)C1=O  38.5 ± 0.8
CCC(=O)C(=O)[C@@H](C)[C@H](N)F >> CCC(=O)/C([O-])=C(/C)C([NH3+])F  59.7 ± 0.8
CCC(=O)C(=O)[C@@H](C)[C@H](N)F >> C/C=C(\O)C(=O)[C@@H](C)[C@H](N)F  78.2 ± 0.8
CCC(=O)C(=O)[C@@H](C)[C@H](N)F >> CCC(=O)C(=O)CC.N=CF  102.0 ± 0.8
Cc1ccc(C[Si](C)(C)Cl)cc1 >> CC1=CC/C(=C/[Si](C)(C)Cl)C=C1  92.6 ± 0.9
Cc1ccc(C[Si](C)(C)Cl)cc1 >> CC1=CCC2=C[C@@H]1C[Si@](C)(Cl)C2  93.9 ± 2.2
C#C/C(=C\O)C(O)CF >> C=C=C(C=O)C(O)CF  38.4 ± 0.7
C#C/C(=C\O)C(O)CF >> C=C=C=CO.O=CCF  57.8 ± 0.7
C#C/C(=C\O)C(O)CF >> C=C=C=CO.O/C=C/F  71.0 ± 0.6
C#C/C(=C\O)C(O)CF >> C=C1OC(CF)/C1=C/O  83.0 ± 0.7
CC=C=NC(=S)C(=S)C(N)O >> C[C@@H](C#N)SC(=C=S)[C@@H](N)O  19.8 ± 0.8
CC=C=NC(=S)C(=S)C(N)O >> C/C=C(O)/N=C1/SC(N)C1=S  26.5 ± 0.8
CC=C=NC(=S)C(=S)C(N)O >> C[C@@H](C#N)[S+]=C=C([S-])[C@@H](N)O  26.7 ± 0.8
CC=C=NC(=S)C(=S)C(N)O >> CC=C=N[C@@]1(S)O[C@@H](N)C1=S  47.1 ± 0.8
CC=C=NC(=S)C(=S)C(N)O >> CC=C=NC(=S)C(=S)C=N.O  57.5 ± 0.8
C=C(Br)[C@@]1(C)C[C@H]1NC >> C/N=C\C/C(C)=C(\C)Br  33.6 ± 0.6
OC(Cl)C1=CCCC1 >> Cl.O=CC1=CCCC1  25.6 ± 0.6
OC(Cl)C1=CCCC1 >> O/C=C1\CCCC1Cl  36.1 ± 0.6
OC(Cl)C1=CCCC1 >> Cl.O/C=C1/C=CCC1  43.4 ± 0.6
OC(Cl)C1=CCCC1 >> ClC1OC12CCCC2  63.6 ± 0.6
OC(Cl)C1=CCCC1 >> OC1CCC/C1=C\Cl  69.3 ± 0.6
OC(Cl)C1=CCCC1 >> Cl/C=C1\C=CCC1.O  91.2 ± 0.6
C=C=C1[C@@H]2[C@@](O)(F)OC[C@]12C >> C=C=C1[C@@H]2C(=O)OC[C@]12C.F  31.8 ± 0.8
C=C=C1[C@@H]2[C@@](O)(F)OC[C@]12C >> C=C1CO[C@](O)(F)[C@H]1C#CC  42.1 ± 0.8
C=C=C1[C@@H]2[C@@](O)(F)OC[C@]12C >> C=C=C1[C@H](C(=O)F)[C@]1(C)CO  46.6 ± 0.8
C=C=C1[C@@H]2[C@@](O)(F)OC[C@]12C >> CC#C[C@H]1C(C)=CO[C@]1(O)F  46.7 ± 0.8
C=C=C1[C@@H]2[C@@](O)(F)OC[C@]12C >> CC1=C2[C@H]1[C@]2(C)COC(=O)F  51.9 ± 0.8
C=C=C1[C@@H]2[C@@](O)(F)OC[C@]12C >> C=C=C1C2=C(O)OCC12C.F  59.6 ± 0.8
C=C=C1[C@@H]2[C@@](O)(F)OC[C@]12C >> C=C=C1CC1(C)COC(=O)F  78.4 ± 0.8
CCOC(=O)C#C/N=N\N >> CCOC(=O)C=C=NN=N  32.3 ± 0.7
CCOC(=O)C#C/N=N\N >> CC=O.N/N=N\C=C=C=O  50.1 ± 0.7
CCOC(=O)C#C/N=N\N >> C=C.N/N=N\C#CC(=O)O  68.3 ± 0.7
C[C@@H]1C[C@@H](N)C=C1F >> CC1=C(F)C=CC1.N  56.7 ± 0.6
C[C@@H]1C[C@@H](N)C=C1F >> CC1C=CC=C1F.N  69.0 ± 0.6
C[C@@H]1C[C@@H](N)C=C1F >> C[C@@H]1C[C@@H]([NH3+])[C-]=C1F  72.9 ± 0.6
C[C@@H]1C[C@@H](N)C=C1F >> C.NC1=CC(F)=CC1  79.5 ± 0.6
C[C@@H]1C[C@@H](N)C=C1F >> C=C(F)C(C)CC=N  97.9 ± 0.6